Computed reactions, easiest found (electronic energies, gas phase; products apart; closed-shell steps only; from a machine-learned potential, ±3 kJ/mol)

reactant: BC(C(=O)CC)C(S)(S)CC
product: B/C=C(/O)CC.CCC(=S)S
reaction energy: 44 kJ/mol
barrier: 128 kJ/mol

reactant: BC(C(=O)CC)C(S)(S)CC
product: BC(C(=O)CC)/C(S)=C\C.S
reaction energy: 67 kJ/mol
barrier: 250 kJ/mol

---

reactant: C[C@@H]([C@@H](N)O)N(C)N
product: CC(C=O)N(C)N.N
reaction energy: 53 kJ/mol
barrier: 169 kJ/mol

reactant: C[C@@H]([C@@H](N)O)N(C)N
product: CC(C=N)N(C)N.O
reaction energy: 67 kJ/mol
barrier: 236 kJ/mol

reactant: C[C@@H]([C@@H](N)O)N(C)N
product: C[C-](C([NH3+])O)N(C)N
reaction energy: 271 kJ/mol
barrier: 325 kJ/mol

---

reactant: CS[C@@H]1[C@@H](C)CCON1C
product: C=N[C@H](SC)[C@@H](C)CCO
reaction energy: -76 kJ/mol
barrier: 249 kJ/mol